Calculated relative energies of isomers, kcal/mol (gas phase, no zero-point energy; best shapes found; machine-learned potential, ±0.5 kcal/mol)

NC1=C(CO)SC=N[SiH2]1 < N=C1[SiH2]N[C@H]2S[C@@]12CO < NC1=C2COC(N[SiH2]1)S2 < N[C@H]1[SiH2]N=CS[C@@]12CO2 < NC1=C(CO)SCN=[SiH]1
0.0, 2.5, 17.2, 20.2, 28.9

CC(CN)OC(=O)Cl < C[C@@H](O)[C@@H](N)C(=O)Cl < C[C@H]1O[C@](O)(Cl)[C@@H]1N
0.0, 0.7, 16.1

NP1CCCC1 < CCC/C=P/N < CCCCP=N
0.0, 18.1, 21.9

C=C(C=C(C)C)C(C)C=O < CC(C)=C=C(C=O)C(C)C < CC(C)=C=C1COCC1C < C=C(C)C(=C=C(C)C)CO < C=CCOCC#CC(C)C
0.0, 5.1, 12.4, 16.9, 37.4